Calculated reactions, lowest barriers found (electronic energies, gas phase; relative to separate molecules; products apart, ions in contact; closed-shell steps only; from a machine-learned potential)

Reactions of C/C=C(/C)NSCl
- C/C(=[NH+]\[S-])C(C)Cl: barrier 45 ± 2 kcal/mol   reaction energy 3 ± 1 kcal/mol
- C/C=C(/C)N=S.Cl: barrier 46 ± 2 kcal/mol   reaction energy 30 ± 2 kcal/mol
- C=C/C(C)=[NH+]\[S-].Cl: barrier 49 ± 2 kcal/mol   reaction energy 19 ± 1 kcal/mol
- C=C/C(C)=N/SCl.[H][H]: barrier 68 ± 1 kcal/mol   reaction energy 36 ± 1 kcal/mol
- CC/C(C)=N/SCl: barrier 69 ± 1 kcal/mol   reaction energy -1 ± 1 kcal/mol

* * *

Reactions of C#CSP(NC)C(O)CO
- C/N=P/C(O)CO.C=C=S: barrier 37 ± 1 kcal/mol   reaction energy 24 ± 1 kcal/mol
- CNP(C=C=S)C(O)CO: barrier 40 ± 1 kcal/mol   reaction energy -7 ± 1 kcal/mol
- C=C1OC(CO)P(NC)S1: barrier 56 ± 1 kcal/mol   reaction energy -27 ± 1 kcal/mol

* * *

Reactions of [N-]=[N+]=NC(=O)CCC(=O)O.[SiH4]
- O=C(O)CCC1=N[NH+]=N[SiH3-]O1: barrier 41 ± 1 kcal/mol   reaction energy -4 ± 1 kcal/mol
- [N-]=[N+]=NC(CCC(=O)O)O[SiH3]: barrier 41 ± 1 kcal/mol   reaction energy -28 ± 1 kcal/mol
- N#N.O=C(O)CC/C(O)=N\[SiH3]: barrier 51 ± 1 kcal/mol   reaction energy -83 ± 1 kcal/mol

* * *

Reactions of C=C1CC1(O)OCC
- C=C(C)C(=O)OCC: barrier 26 ± 1 kcal/mol   reaction energy -52 ± 1 kcal/mol
- C=CCC(=O)OCC: barrier 44 ± 1 kcal/mol   reaction energy -48 ± 1 kcal/mol
- C=C1CC1=O.CCO: barrier 49 ± 1 kcal/mol   reaction energy 21 ± 1 kcal/mol
- CC1=C(O)C1.CC=O: barrier 59 ± 1 kcal/mol   reaction energy 19 ± 1 kcal/mol
- C=C1C=C1OCC.O: barrier 73 ± 1 kcal/mol   reaction energy 28 ± 1 kcal/mol

* * *

Reactions of CB[C@H]1C[C@@H]2O[C@@H](C)[C@H]1[C@H]2O
- CB[C@H]1CCO[C@@H](C)[C@H]1C=O: barrier 91 ± 1 kcal/mol   reaction energy 3 ± 1 kcal/mol
- C=CO[C@H]1C[C@H](BC)C[C@H]1O: barrier 107 ± 1 kcal/mol   reaction energy 15 ± 1 kcal/mol
- CB[C@H]1C=CO[C@@H](C)[C@H]1CO: barrier 109 ± 1 kcal/mol   reaction energy 9 ± 1 kcal/mol
- CB[C@@H](C)[C@@H]1C(O)=CO[C@H]1C: barrier 113 ± 1 kcal/mol   reaction energy 11 ± 1 kcal/mol

* * *

Reactions of C=CCC(O)=C=S
- O[C@]12C[C@H]1CC2=S: barrier 18 ± 1 kcal/mol   reaction energy -3 ± 1 kcal/mol
- CC1CC(=O)C1=S: barrier 36 ± 1 kcal/mol   reaction energy -19 ± 1 kcal/mol

* * *

Reactions of NC1(F)CC(F)=CO1
- F.N=C1CC(F)=CO1: barrier 38 ± 1 kcal/mol   reaction energy 11 ± 1 kcal/mol
- N=C(F)C/C(F)=C\O: barrier 44 ± 1 kcal/mol   reaction energy 4 ± 1 kcal/mol
- N[C@]1(F)C[C@]1(F)C=O: barrier 48 ± 1 kcal/mol   reaction energy 19 ± 1 kcal/mol
- Fc1coc(F)c1.N: barrier 68 ± 1 kcal/mol   reaction energy 17 ± 1 kcal/mol
- NC(F)/C=C(/F)C=O: barrier 74 ± 1 kcal/mol   reaction energy 8 ± 1 kcal/mol

* * *

Reactions of CC1=NOCC=N1
- C=C/N=C(/C)N=O: barrier 38 ± 1 kcal/mol   reaction energy 25 ± 2 kcal/mol
- CC1=NC=CON1: barrier 51 ± 1 kcal/mol   reaction energy 7 ± 1 kcal/mol
- C=C1N=CCON1: barrier 67 ± 1 kcal/mol   reaction energy 13 ± 1 kcal/mol
- CC1=N[OH+]C=C[N-]1: barrier 77 ± 1 kcal/mol   reaction energy 45 ± 1 kcal/mol
- C/N=C1\N=CCO1: barrier 86 ± 1 kcal/mol   reaction energy -29 ± 1 kcal/mol

* * *

Reactions of NC(=O)C1C=CC=C1
- NC(=O)C1=CC=CC1: barrier 26 ± 1 kcal/mol   reaction energy -4 ± 1 kcal/mol
- N=C(O)C1C=CC=C1: barrier 47 ± 1 kcal/mol   reaction energy 12 ± 1 kcal/mol
- C1=CCC=C1.N=C=O: barrier 54 ± 1 kcal/mol   reaction energy 16 ± 1 kcal/mol
- N[C@]12O[C@@H]3C=C[C@H]1[C@@H]32: barrier 68 ± 1 kcal/mol   reaction energy 56 ± 1 kcal/mol

* * *

Reactions of NC(=O)c1cnn[nH]1
- N=C(O)c1cnn[nH]1: barrier 50 ± 1 kcal/mol   reaction energy 14 ± 1 kcal/mol
- NC(=O)c1cn[nH]n1: barrier 50 ± 1 kcal/mol   reaction energy -5 ± 1 kcal/mol
- NC(=O)C1C=NN=N1: barrier 58 ± 1 kcal/mol   reaction energy 26 ± 1 kcal/mol
- N=C=O.c1c[nH]nn1: barrier 80 ± 1 kcal/mol   reaction energy 19 ± 1 kcal/mol

* * *

Reactions of CCC(N=N)(OC)SC(=O)F
- CCC1(OC)N=[NH+]C(=O)S1.[F-]: barrier 32 ± 1 kcal/mol   reaction energy 32 ± 1 kcal/mol
- CCC(=S)OC.N=NC(=O)F: barrier 34 ± 1 kcal/mol   reaction energy 10 ± 1 kcal/mol
- CC[C@]1(OC)N=N[C@](O)(F)S1: barrier 41 ± 1 kcal/mol   reaction energy -4 ± 1 kcal/mol
- C=O.CC/C(=N\N)SC(=O)F: barrier 46 ± 1 kcal/mol   reaction energy 1 ± 1 kcal/mol
- CCC(=O)N=N.COC(F)=S: barrier 73 ± 1 kcal/mol   reaction energy 12 ± 1 kcal/mol

* * *

Reactions of CC1=C2SC12.CNSC(=O)O
- CC1=CSC1CNSC(=O)O: barrier 16 ± 1 kcal/mol   reaction energy -78 ± 1 kcal/mol